Ring closure (ring of 5), calculated barrier and reaction energy (gas phase, no zero-point energy; closed-shell steps only; machine-learned potential)

barrier, reaction energy in kcal/mol
- NN=C=C=C(F)F → FC1(F)[C-]=C=N[NH2+]1: 69.2 ± 0.5, +68.5 ± 0.5
- C#CP(/C=C\F)CF → FCP1=C=CC(F)C=1: 78.4 ± 0.6, +39.4 ± 0.6
- C=C(Br)SC(=S)C(C)=N → CC(=N)[C-]1SCC(Br)=[S+]1: 26.9 ± 2.1, +16.2 ± 2.1
- NNCC(O)C=C=CO → N[NH+]1CC(O)C=C1[CH-]O: 32.2 ± 0.6, +20.2 ± 0.7
- S=C=C[C@H]1C[C@H]2N[C@@H]12 → [S-]C1=CC2CC3C2[NH+]13: 10.8 ± 0.6, +3.7 ± 0.6